Computed activation energies (gas phase, no zero-point energy; relative to separate molecules; closed-shell steps only)

Reactions of Cc1ccnnc1N.NC1CCC=N1

| product | barrier (kcal/mol) |
|---|---|
| C[C@@]12C=CN(N=C1N)[C@H]1CC[C@H](N)N12 | 35.8 ± 1.0 |


Reactions of CCSC(C=C=N)C=C=N

| product | barrier (kcal/mol) |
|---|---|
| CCS.N#C/C=C\C=C=N | 40.1 ± 0.7 |
| CC=S.N=C=C/C=C/C=N | 42.3 ± 0.7 |
| CCS[C@H]1[C@H]2C(=N)[C@@H]1C2=N | 46.9 ± 0.7 |


Reactions of C=C=C(Br)CN

| product | barrier (kcal/mol) |
|---|---|
| NCC#CCBr | 51.1 ± 2.1 |
| C=N.CC#CBr | 55.9 ± 0.5 |
| C#CC(=C)Br.N | 56.5 ± 0.4 |
| C=C/C(Br)=C/N | 58.2 ± 0.5 |
| Br.C=C=C=CN | 59.6 ± 2.0 |
| NCC1=C(Br)C1 | 60.3 ± 2.0 |
| C=C=CC=[NH2+].[Br-] | 67.5 ± 0.5 |
| C#C/C(Br)=C\N.[H][H] | 78.8 ± 0.4 |


Reactions of C=C(N=O)C(C)O

| product | barrier (kcal/mol) |
|---|---|
| CC(O)C1=NOC1 | 37.9 ± 2.1 |
| C=C=NO.CC=O | 45.5 ± 0.5 |
| C=C(NO)C(C)=O | 51.4 ± 2.1 |
| C=CC(=C)N=O.O | 73.3 ± 2.1 |
| C[C@@H]1O[C@@]1(C)N=O | 76.4 ± 2.1 |


Reactions of C=C(CO/C=C\C=O)C(=O)O

| product | barrier (kcal/mol) |
|---|---|
| C=C(CC(C=O)C=O)C(=O)O | 32.7 ± 0.5 |
| O=CC1COC=C(C(=O)O)C1 | 67.3 ± 0.4 |


Reactions of CC1C=C1C(N)N

| product | barrier (kcal/mol) |
|---|---|
| CC(N)C=C=CN | 56.8 ± 2.1 |
| CC1C=C1C=N.N | 57.3 ± 0.5 |
| CC1=CC/1=C\N.N | 71.3 ± 2.1 |
| C[C@@H]1C[C@@]12N[C@@H]2N | 73.7 ± 0.5 |